Isomers by computed energy, kJ/mol (gas phase, electronic energies; best shapes found; machine-learned potential, ±2 kJ/mol)

| isomer | energy |
|---|---|
| O=C(C=S)NCCF | 0 |
| O=C1N[C@H](CF)[C@@H]1S | 14 |
| O=C(CS)/N=C/CF | 42 |
| N[C@H](CF)[C@@H]1SC1=O | 58 |
| OC1=N[C@H](CF)[C@@H]1S | 76 |
| OC1=[NH+][C@H](CF)[C@@H]1[S-] | 142 |
| [O-]C(=C/S)/[NH+]=C/CF | 166 |

---

| isomer | energy |
|---|---|
| N[C@@H]1CNC(=O)[C@@H]1CO | 0 |
| NC[C@H]1NC(=O)[C@@H]1CO | 80 |
| NC/C=N\C(=O)CCO | 93 |